Calculated reactions (electronic energies, gas phase)

product, barrier (kcal/mol)

# C=C(N)[C@@H](C)[C@H](C)Cl
C=C(N)/C(C)=C/C.Cl	50.9 ± 0.6  (loss of hydrogen chloride)
C=CC(C)C(=C)N.Cl	56.4 ± 0.6  (loss of hydrogen chloride)
C/C=C(/C)N.C=CCl	59.6 ± 0.6
C/C=C(\C)N.C=CCl	62.6 ± 0.6
CC(=N)[C@@H](C)[C@H](C)Cl	63.2 ± 0.6  ([1,3] hydrogen shift)
[CH-]=C([NH3+])[C@@H](C)[C@H](C)Cl	75.5 ± 0.6  ([1,3] hydrogen shift)

---

# CO[C@@](C)(F)[C@]1(PO)NO1
COC(C)(F)C(=O)NPO	39.6 ± 2.2
COC(C)(F)/C(NO)=P\O	59.1 ± 0.8
COC(C)(F)/C(NO)=P/O	59.3 ± 0.7